Computed reactant, transition state and product (gas phase, electronic energies; from a machine-learned potential, ±0.5 kcal/mol)

O=C(Cl)C1CCC1 → Cl.O=C=C1CCC1 (loss of hydrogen chloride)

Start (Å)
O 1.87 -1.54 -0.14
C 0.74 -1.57 0.23
Cl 0.23 -2.77 1.46
C -0.39 -0.68 -0.18
C -0.62 0.43 0.89
C 0.24 1.38 0.02
C 0.03 0.41 -1.17
H -1.25 -1.31 -0.41
H -0.28 0.22 1.90
H -1.66 0.72 0.91
H 1.28 1.39 0.34
H -0.12 2.40 -0.10
H -0.81 0.71 -1.79
H 0.89 0.19 -1.80

Saddle point (Å), 46.3 kcal/mol above the start
O 1.88 -2.19 0.23
C 1.02 -1.47 0.11
Cl -1.47 -2.94 0.85
C -0.06 -0.62 -0.12
C -0.32 0.47 0.96
C 0.16 1.54 -0.04
C 0.11 0.51 -1.18
H -0.88 -1.45 -0.11
H 0.21 0.37 1.90
H -1.39 0.48 1.16
H 1.18 1.86 0.17
H -0.47 2.42 -0.15
H -0.79 0.56 -1.78
H 0.97 0.44 -1.84

Product (Å), 28.6 kcal/mol from the start
O 1.78 -2.68 0.20
C 1.21 -1.67 0.14
Cl -2.56 -1.82 -0.19
C 0.53 -0.55 0.07
C 0.07 0.45 1.12
C -0.04 1.51 -0.01
C 0.28 0.42 -1.08
H -1.29 -1.60 -0.08
H 0.79 0.67 1.91
H -0.89 0.20 1.57
H 0.73 2.27 0.05
H -1.01 1.98 -0.11
H -0.58 0.15 -1.70
H 1.13 0.63 -1.72

Changing bonds at start, saddle and product (Å; atoms numbered as listed): C2–Cl3 1.80, 2.99, 3.78; C4–H8 1.09, 1.17, 2.11; Cl3–H8 2.80, 1.86, 1.29


CC(=S)S[C@@H](CCO)[Si@@H](C)Cl → CC(=S)OCC[C@H](S)[Si@@H](C)Cl

Start (Å)
C 0.02 -3.21 1.27
C 0.06 -1.71 1.20
S 0.38 -0.77 2.49
S -0.23 -1.17 -0.43
C -0.01 0.62 -0.39
C 0.94 1.09 -1.50
C 2.41 0.98 -1.13
O 2.82 -0.32 -0.74
Si -1.74 1.34 -0.44
C -2.69 0.95 1.09
Cl -1.57 3.39 -0.61
H -0.60 -3.64 0.49
H 1.04 -3.59 1.14
H -0.34 -3.53 2.24
H 0.42 0.84 0.60
H 0.74 2.14 -1.72
H 0.74 0.54 -2.42
H 3.02 1.35 -1.95
H 2.61 1.61 -0.26
H 2.64 -0.92 -1.47
H -2.42 0.87 -1.67
H -3.71 1.34 1.01
H -2.21 1.41 1.96
H -2.74 -0.12 1.25

Saddle point (Å), 46.1 kcal/mol above the start
C 1.55 -2.85 0.98
C 1.42 -1.36 1.00
S 1.51 -0.38 2.29
S -0.60 -1.18 -0.30
C -0.44 0.64 -0.19
C 0.76 1.13 -1.00
C 2.09 0.57 -0.54
O 2.02 -0.88 -0.36
Si -2.09 1.32 -0.74
C -3.43 0.90 0.47
Cl -1.92 3.38 -0.82
H 1.32 -3.26 -0.00
H 2.57 -3.11 1.25
H 0.87 -3.26 1.72
H -0.30 0.88 0.87
H 0.83 2.22 -0.94
H 0.60 0.88 -2.05
H 2.88 0.72 -1.27
H 2.39 0.97 0.43
H 1.04 -1.17 -0.83
H -2.39 0.88 -2.11
H -4.39 1.29 0.13
H -3.20 1.33 1.44
H -3.51 -0.18 0.57

Product (Å), -0.8 kcal/mol from the start
C 2.31 -2.80 1.11
C 1.98 -1.34 1.22
S 1.35 -0.64 2.55
S -0.95 -1.29 -0.31
C -0.57 0.50 -0.28
C 0.75 0.88 -0.95
C 2.00 0.65 -0.13
O 2.26 -0.75 0.06
Si -2.11 1.34 -0.93
C -3.55 1.12 0.21
Cl -1.73 3.36 -1.09
H 1.70 -3.23 0.31
H 3.36 -2.91 0.83
H 2.11 -3.31 2.04
H -0.51 0.72 0.79
H 0.73 1.96 -1.17
H 0.84 0.37 -1.91
H 2.87 1.03 -0.66
H 1.92 1.13 0.85
H -1.22 -1.37 -1.62
H -2.39 0.85 -2.29
H -4.39 1.72 -0.13
H -3.29 1.44 1.22
H -3.86 0.07 0.25

Bond lengths, start to saddle to product (Å; atoms in order): C2–S4 1.74, 2.42, 3.30; O8–H20 0.96, 1.12, 3.92; C2–O8 3.64, 1.56, 1.33; S4–H20 3.07, 1.73, 1.34


C=CCC(=O)CC(=O)OC → COC1=CC(=O)CC(C)O1

Start (Å)
C -0.48 1.25 1.48
C -1.53 0.39 0.80
O -2.71 0.54 1.03
C -1.09 -0.69 -0.16
C 0.78 0.51 1.82
C 1.11 0.17 3.06
C -0.22 -0.20 -1.29
O 0.08 0.95 -1.49
O 0.19 -1.22 -2.06
C 0.99 -0.84 -3.18
H -0.26 2.06 0.78
H -0.95 1.67 2.36
H -1.97 -1.17 -0.58
H -0.52 -1.45 0.39
H 1.45 0.26 1.00
H 2.03 -0.36 3.27
H 0.48 0.41 3.90
H 1.25 -1.76 -3.68
H 1.89 -0.32 -2.84
H 0.43 -0.19 -3.84

Saddle point (Å), 52.1 kcal/mol above the start
C -0.69 1.66 1.14
C -1.70 0.53 0.76
O -2.85 0.63 1.15
C -1.19 -0.62 0.03
C 0.69 1.12 1.26
C 0.80 -0.11 1.92
C -0.15 -0.43 -0.91
O 0.58 0.58 -0.90
O 0.09 -1.46 -1.73
C 1.18 -1.28 -2.63
H -0.76 2.45 0.40
H -1.05 2.04 2.10
H -1.82 -1.50 -0.03
H 0.03 -0.73 1.13
H 1.54 1.66 0.87
H 1.78 -0.56 2.03
H 0.13 -0.25 2.76
H 1.21 -2.18 -3.23
H 2.11 -1.16 -2.08
H 1.03 -0.40 -3.25

Product (Å), 1.3 kcal/mol from the start
C -0.90 1.48 0.96
C -1.91 0.37 0.72
O -2.97 0.34 1.32
C -1.53 -0.59 -0.29
C 0.52 0.98 0.77
C 0.96 0.01 1.85
C -0.31 -0.50 -0.88
O 0.66 0.34 -0.53
O -0.00 -1.28 -1.91
C 1.35 -1.27 -2.38
H -1.11 2.28 0.24
H -1.03 1.87 1.96
H -2.22 -1.34 -0.62
H 0.30 -0.85 1.91
H 1.21 1.81 0.71
H 1.98 -0.33 1.66
H 0.95 0.52 2.82
H 1.37 -1.99 -3.19
H 2.04 -1.57 -1.59
H 1.62 -0.28 -2.75

Changing bonds at start, saddle and product (Å; atoms numbered as listed): C4–H14 1.09, 1.64, 2.87; C5–O8 3.41, 2.22, 1.45; C6–H14 3.53, 1.28, 1.09